Calculated reaction path (gas phase, electronic energies; ±0.6 kcal/mol)

CC#CC(C)N(C)NC → C=NC(C)C#CC.CN (loss of methylamine)

Reactant (Å):
C -0.20 -3.49 -0.74
C 0.20 -2.15 -0.32
C 0.52 -1.04 0.02
C 0.94 0.30 0.44
C 1.37 0.27 1.90
N -0.14 1.28 0.23
C 0.33 2.63 0.50
N -0.61 1.25 -1.13
C -1.94 0.66 -1.18
H -1.21 -3.71 -0.40
H 0.47 -4.24 -0.32
H -0.17 -3.58 -1.82
H 1.81 0.59 -0.17
H 0.51 0.09 2.54
H 1.85 1.20 2.20
H 2.09 -0.54 2.05
H -0.46 3.32 0.21
H 0.53 2.76 1.56
H 1.23 2.88 -0.08
H 0.02 0.68 -1.68
H -2.63 1.32 -0.66
H -2.00 -0.33 -0.73
H -2.24 0.60 -2.23

Transition state (Å), 64 kcal/mol above it:
C -0.16 -3.40 -0.95
C 0.25 -2.09 -0.45
C 0.60 -1.02 -0.02
C 1.01 0.29 0.51
C 1.46 0.17 1.96
N -0.09 1.26 0.45
C 0.33 2.67 0.56
N -0.64 1.26 -0.94
C -2.03 0.79 -0.99
H -1.17 -3.64 -0.62
H 0.50 -4.18 -0.58
H -0.14 -3.43 -2.04
H 1.86 0.65 -0.09
H 0.64 -0.20 2.57
H 1.76 1.15 2.33
H 2.30 -0.52 2.03
H -0.48 2.35 -0.97
H -0.05 3.10 1.48
H 1.42 2.76 0.53
H -0.04 0.74 -1.59
H -2.61 1.42 -0.32
H -2.07 -0.24 -0.66
H -2.40 0.88 -2.01

Product (Å), at -10 kcal/mol:
C -0.39 -2.75 -1.18
C 0.22 -1.71 -0.35
C 0.71 -0.85 0.34
C 1.28 0.21 1.18
C 1.87 -0.36 2.46
N 0.21 1.16 1.53
C 0.30 2.30 1.00
N -0.79 1.37 -1.84
C -2.07 0.92 -1.30
H -1.46 -2.82 -0.97
H 0.06 -3.72 -0.98
H -0.26 -2.52 -2.24
H 2.07 0.71 0.61
H 1.09 -0.83 3.05
H 2.31 0.45 3.05
H 2.64 -1.09 2.23
H -0.86 1.51 -2.84
H -0.47 3.04 1.21
H 1.10 2.60 0.32
H -0.10 0.64 -1.69
H -2.82 1.70 -1.46
H -1.97 0.77 -0.23
H -2.45 -0.01 -1.74

Changing bonds at start, saddle and product (Å; atoms numbered as listed): N6-N8 1.44, 1.49, 3.51; C7-H17 1.09, 1.76, 4.08; N8-H17 2.47, 1.11, 1.01


C=C1BOC(C)(C=O)C1 → C=C1BOC(C)=COC1 ([3,3] sigmatropic shift)

Reactant (Å):
C -0.65 -1.69 2.18
C -0.41 -1.14 0.99
B -1.09 -1.41 -0.38
O -0.65 -0.48 -1.28
C 0.12 0.54 -0.64
C 1.23 0.99 -1.56
C -0.80 1.70 -0.30
O -2.00 1.63 -0.27
C 0.61 -0.05 0.70
H -0.13 -1.39 3.08
H -1.40 -2.47 2.28
H -1.83 -2.26 -0.72
H 0.82 1.36 -2.50
H 1.89 0.15 -1.78
H 1.81 1.78 -1.10
H -0.28 2.64 -0.04
H 1.60 -0.49 0.55
H 0.69 0.70 1.49

Transition state (Å), 53 kcal/mol above it:
C -1.17 -0.77 1.87
C -0.24 -1.27 0.96
B -0.79 -1.60 -0.47
O -0.53 -0.59 -1.36
C 0.01 0.58 -0.86
C 1.09 1.16 -1.70
C -0.68 1.27 0.13
O -1.70 0.77 0.73
C 1.00 -0.65 0.93
H -0.83 -0.26 2.77
H -2.19 -1.13 1.89
H -1.40 -2.54 -0.86
H 0.72 1.36 -2.70
H 1.93 0.48 -1.79
H 1.44 2.10 -1.26
H -0.23 2.20 0.48
H 1.74 -0.91 0.18
H 1.35 -0.06 1.77

Product (Å), at +17 kcal/mol:
C -0.20 -0.08 1.75
C 0.13 -1.35 1.02
B 0.25 -1.38 -0.53
O 0.11 -0.31 -1.36
C -0.21 0.99 -1.06
C 0.18 1.92 -2.15
C -0.85 1.40 0.04
O -1.25 0.64 1.10
C 0.29 -2.50 1.69
H 0.68 0.56 1.82
H -0.56 -0.29 2.75
H 0.51 -2.40 -1.08
H -0.28 1.60 -3.09
H 1.26 1.91 -2.30
H -0.13 2.94 -1.93
H -1.12 2.45 0.12
H 0.54 -3.41 1.16
H 0.18 -2.56 2.76

Changing bonds at start, saddle and product (Å; atoms numbered as listed): C5-C9 1.55, 2.38, 4.47; C1-O8 4.34, 1.99, 1.43